Computed reactions, easiest found (gas phase, no zero-point energy; products apart; from a machine-learned potential, ±0.7 kcal/mol)

{
 "reactant": "C=NCC([SiH3])N1CC=C1O",
 "reactions_kcal_mol": [
  {
   "product": "C=C/C(O)=N/C([SiH3])CN=C",
   "barrier": 30.6,
   "reaction_energy": -24.0,
   "type": "ring opening"
  },
  {
   "product": "CN1C[C@H]([SiH3])N2C=C[C@]12O",
   "barrier": 53.2,
   "reaction_energy": -5.9
  },
  {
   "product": "C=NCC([SiH3])NCC=C=O",
   "barrier": 56.3,
   "reaction_energy": -7.7
  },
  {
   "product": "C=NCC([SiH3])N1CCC1=O",
   "barrier": 61.4,
   "reaction_energy": -29.8,
   "type": "[1,3] hydrogen shift"
  },
  {
   "product": "C=NC.OC1=CCN1C=[SiH2]",
   "barrier": 66.6,
   "reaction_energy": 44.0
  }
 ]
}


{
 "reactant": "COC[C@](C)(OC)[C@](C)(O)P",
 "reactions_kcal_mol": [
  {
   "product": "COCC(C)(OC)C(C)=O.P",
   "barrier": 52.9,
   "reaction_energy": 8.4
  },
  {
   "product": "CO.CO/C=C(\\C)C(C)(O)P",
   "barrier": 71.3,
   "reaction_energy": 14.7,
   "type": "loss of methanol"
  },
  {
   "product": "C.COCC(C)(OC)C(=O)P",
   "barrier": 93.1,
   "reaction_energy": 7.1,
   "type": "loss of methane"
  },
  {
   "product": "CC[C@@](O)(P)[C@](C)(CO)OC",
   "barrier": 112.5,
   "reaction_energy": -8.2
  }
 ]
}


{
 "reactant": "FC#CB(S)[C@@]12C[C@@H]1C2",
 "reactions_kcal_mol": [
  {
   "product": "C=CC(=C)B(S)C#CF",
   "barrier": 40.4,
   "reaction_energy": -16.8
  },
  {
   "product": "F/C=C1\\B(S)C12C=CC2",
   "barrier": 60.0,
   "reaction_energy": 0.0
  }
 ]
}